Calculated barriers (gas phase, no zero-point energy; machine-learned potential)

{"reactant": "CC1=CCC[C@@]2(CN2)[C@@H]1C", "reactions_kj_mol": [{"product": "[CH2-]/[NH+]=C1\\CCC=C(C)C1C", "barrier": 210, "error": 3, "type": "ring opening"}, {"product": "[CH2-]/[NH+]=C1/CCC=C(C)C1C", "barrier": 219, "error": 3, "type": "ring opening"}, {"product": "C/N=C1\\CCC=C(C)C1C", "barrier": 286, "error": 3}, {"product": "CC1=CCC=C(CN)C1C", "barrier": 332, "error": 9}, {"product": "C[C@H]1[C@]23CCC[C@@]1(C)N2C3", "barrier": 335, "error": 3}, {"product": "C=C/C(C)=C(/C)C1(C)CN1", "barrier": 430, "error": 9}, {"product": "CC/C=C(/C)C(C)C1=NC1", "barrier": 434, "error": 3}]}